Loss of isocyanic acid, calculated (electronic energies, gas phase; products apart; closed-shell steps only; ±0.6 kcal/mol)

(reaction energy, barrier; kcal/mol)
NC(=O)C1CC(=S)N=C(O)C1>>N=C=O.OC1=NC(=S)CCC1  17.1  87.5
C[BH-]1OC(=[NH2+])C1(C)[SiH3]>>CBC(C)[SiH3].N=C=O  19.8  78.0
C/C=C(/C)C(=N)O>>C/C=C/C.N=C=O  5.6  76.1
CN(C)C(C)(C)N=C=O>>C=C(C)N(C)C.N=C=O  17.2  30.2
C=CC(C)OC(N)=O>>C=CC(C)O.N=C=O  23.3  55.7
CCCO[SiH](C)OC#N>>C=[SiH]OCCC.N=C=O  63.4  67.9
NC(N=C=O)OC=O>>N=C=O.N=COC=O  15.2  42.7
CC(CN)(SC(N)=O)C(O)=S>>CC(S)(CN)C(O)=S.N=C=O  20.1  53.9